Computed barriers and reaction energies (electronic energies, gas phase; products apart)

N[C@@H](Cl)[C@H:1](O)[C@@:2](N)([OH:3])[CH:4]=[O:5] → N[C@@H](Cl)[C@H:1](O)[C@@H:4]([C:2](N)=[O:3])[OH:5] (rearrangement): broken C1-C2, O3-H6; formed C1-C4, O5-H6; barrier 156 ± 3 kJ/mol, energy change -93 ± 3 kJ/mol

N[C@@H](Cl)[C@H](O)[C@@:1](C=O)([NH2:2])[OH:3] → N[C@@H](Cl)[C@H](O)[C:1](C=O)=[NH:2].[OH2:3] (loss of water): broken C1-O3, N2-H4; formed O3-H4; barrier 259 ± 3 kJ/mol, energy change 52 ± 3 kJ/mol

N[C@@H](Cl)[C@H](O)[C@](O)([NH2:1])[CH:2]=[O:3] → N[C@@H](Cl)[C@H](O)[C@]1(O)[NH:1][C@H:2]1[OH:3] (rearrangement): broken N1-H4; formed N1-C2, O3-H4; barrier 279 ± 3 kJ/mol, energy change 91 ± 3 kJ/mol

C[C:2](C)(/[O+:1]=C/C=C/[N+](=O)[O-])[CH3:3] → C[CH:2](C)[CH2:3]/[O+:1]=C/C=C/[N+](=O)[O-] (rearrangement): broken O1-C2, C3-H4; formed O1-C3, C2-H4; barrier 132 ± 3 kJ/mol, energy change 35 ± 3 kJ/mol

C=C1CP=C([C:1]#C[O-])C1=[NH2+:2] → C=C1CP=C([CH:1]=C=O)C1=[NH:2] ([1,4] hydrogen shift): broken N2-H3; formed C1-H3; barrier 26 ± 9 kJ/mol, energy change -90 ± 9 kJ/mol

C=C1CP=C(C#C[O-:1])C1=[NH2+:2] → C=C1CP=C(C#C[OH:1])C1=[NH:2] ([1,6] hydrogen shift): broken N2-H3; formed O1-H3; barrier 117 ± 9 kJ/mol, energy change 39 ± 9 kJ/mol

[NH2+]=C1C(C#C[O-])=P[CH2:2]C1=[CH2:1] → NC1=C([CH3:1])[CH:2]=PC1=C=C=O ([1,3] hydrogen shift): broken C2-H3; formed C1-H3; barrier 265 ± 9 kJ/mol, energy change -37 ± 9 kJ/mol

C=C1[CH2:1]P=C(C#C[O-])[C:2]1=[NH2+] → C=C1[CH:1]=PC(=C=C=O)[CH:2]1N (hydrogen shift): broken C1-H3; formed C2-H3; barrier 301 ± 9 kJ/mol, energy change -2 ± 9 kJ/mol

C=C1C[P:1]=C(C#C[O-])C1=[NH2+:2] → C=C1C[PH:1]C(=C=C=O)C1=[NH:2] ([1,4] hydrogen shift): broken N2-H3; formed P1-H3; barrier 326 ± 9 kJ/mol, energy change 7 ± 9 kJ/mol